Computed reactions, easiest found (electronic energies, gas phase; products apart; machine-learned potential)

From CC1(F)OCCC1=O
1. C=C1OCCC1=O.F; barrier 210 ± 2 kJ/mol; ΔE = 77 ± 2 kJ/mol  (loss of hydrogen fluoride)
2. CC1(F)[OH+]CC=C1[O-]; barrier 318 ± 2 kJ/mol; ΔE = 279 ± 2 kJ/mol  (hydrogen shift)
3. CC1(F)OCC=C1O; barrier 324 ± 2 kJ/mol; ΔE = 40 ± 2 kJ/mol  ([1,3] hydrogen shift)
4. C=C(F)C(=O)CCO; barrier 334 ± 2 kJ/mol; ΔE = 73 ± 2 kJ/mol
5. C=COC(C)(F)C=O; barrier 346 ± 2 kJ/mol; ΔE = 107 ± 2 kJ/mol
6. C[C@@]1(F)OC[C@@H]1C=O; barrier 367 ± 9 kJ/mol; ΔE = 91 ± 2 kJ/mol